Computed barriers for different R in [R]CN=C=O with vinyl alcohol (addition) (gas phase, electronic energies; relative to separate molecules; lowest routes found; ±3 kJ/mol)

R = hydroxy: C=CO.O=C=NCO → O=CCC(=O)NCO

barrier, kJ/mol
C=CO.O=C=NCCl → O=CCC(=O)NCCl: 69
C=CO.O=C=NCc1ccncc1 → O=CCC(=O)NCc1ccncc1: 73
C=CO.NC(=O)CN=C=O → NC(=O)CNC(=O)CC=O: 76
C=CO.O=C=NCO → O=CCC(=O)NCO: 78
C=CO.CN=C=O → CNC(=O)CC=O: 78
C=CO.CC(C)(C)CN=C=O → CC(C)(C)CNC(=O)CC=O: 79
C=CO.O=C=NCCO → O=CCC(=O)NCCO: 86
C=CO.COCN=C=O → COCNC(=O)CC=O: 89